Lowest calculated barriers found (gas phase, electronic energies; relative to separate molecules; machine-learned potential)

**C1=CCC=C1.N#CC1CCC1**

| product | barrier (kJ/mol) | reaction energy (kJ/mol) | kind |
|---|---|---|---|
| C1=C[C@@H]2C[C@H]1C(C1CCC1)=N2 | 119 ± 3 | -9 ± 3 | [4+2] cycloaddition |
| N=C(C1C=CC=C1)C1CCC1 | 141 ± 3 | -21 ± 3 | addition |
| N#C[C@H]1CC[C@@H]1[C@@H]1C=CCC1 | 235 ± 3 | -89 ± 3 | addition |
| N#C[C@H]1CC[C@H]1[C@@H]1C=CCC1 | 240 ± 3 | -85 ± 3 | addition |
| N#C[C@@H]1C[C@@H]([C@H]2C=CCC2)C1 | 243 ± 3 | -85 ± 3 | addition |
| N#C[C@H]1CC[C@H]1[C@H]1C=CCC1 | 248 ± 3 | -88 ± 3 | addition |
| N#C[C@H]1CCC[C@H]2C=C[C@@H]1C2 | 260 ± 9 | -170 ± 3 |  |